Calculated reactions, lowest barriers found (gas phase, electronic energies; reactants and products apart; machine-learned potential)

Reactant: CC(=N)CC(Cl)(Cl)CN
Product: CC1(N)CC(Cl)(Cl)CN1
Reaction energy: -7.2 ± 0.6 kcal/mol
Barrier: 51.7 ± 0.6 kcal/mol

Reactant: CC(=N)CC(Cl)(Cl)CN
Product: CC(=N)/C=C(/Cl)CN.Cl
Reaction energy: +15.9 ± 0.6 kcal/mol
Barrier: 53.4 ± 0.7 kcal/mol

Reactant: CC(=N)CC(Cl)(Cl)CN
Product: CC(=N)C/C(Cl)=C/N.Cl
Reaction energy: +10.9 ± 0.6 kcal/mol
Barrier: 54.8 ± 0.7 kcal/mol

Reactant: CC(=N)CC(Cl)(Cl)CN
Product: C=C(N)CC(Cl)(Cl)CN
Reaction energy: +2.5 ± 0.6 kcal/mol
Barrier: 70.7 ± 0.6 kcal/mol

Reactant: CC(=N)CC(Cl)(Cl)CN
Product: C[C@]1(N)CC(Cl)(Cl)[C@H]1N
Reaction energy: +5.8 ± 0.6 kcal/mol
Barrier: 71.3 ± 2.1 kcal/mol

Reactant: CC(=N)CC(Cl)(Cl)CN
Product: C.N=C1CC(Cl)(Cl)CN1
Reaction energy: +1.2 ± 0.6 kcal/mol
Barrier: 86.3 ± 0.6 kcal/mol

Reactant: CC(=N)CC(Cl)(Cl)CN
Product: C/C(N)=C\C(Cl)(Cl)CN
Reaction energy: +3.4 ± 0.6 kcal/mol
Barrier: 90.1 ± 0.7 kcal/mol

Reactant: CC(=N)CC(Cl)(Cl)CN
Product: CC#N.CC(Cl)(Cl)CN
Reaction energy: +2.9 ± 0.6 kcal/mol
Barrier: 97.5 ± 0.7 kcal/mol

Reactant: CC(=N)CC(Cl)(Cl)CN
Product: C.N#CCC(Cl)(Cl)CN
Reaction energy: +5.2 ± 0.6 kcal/mol
Barrier: 103.1 ± 0.7 kcal/mol

Reactant: CC(=N)CC(Cl)(Cl)CN
Product: C=N.CC(=N)CC(Cl)Cl
Reaction energy: +25.5 ± 0.6 kcal/mol
Barrier: 106.0 ± 0.6 kcal/mol

* * *

Reactant: C=CNC(O)(CO)ON
Product: CC=N.NOC(=O)CO
Reaction energy: -1.2 ± 0.6 kcal/mol
Barrier: 39.7 ± 0.6 kcal/mol

Reactant: C=CNC(O)(CO)ON
Product: C=CNC(=O)CO.NO
Reaction energy: -1.2 ± 0.6 kcal/mol
Barrier: 43.2 ± 0.6 kcal/mol

Reactant: C=CNC(O)(CO)ON
Product: CC=N.NO/C(O)=C/O
Reaction energy: +26.4 ± 0.7 kcal/mol
Barrier: 59.9 ± 0.6 kcal/mol

* * *

Reactant: C=C1CC1[SiH3].CC(=S)OCN
Product: C=C1C[C@H]1[SiH2]S[C@H](C)OCN
Reaction energy: -26.4 ± 0.8 kcal/mol
Barrier: 41.7 ± 0.8 kcal/mol

Reactant: C=C1CC1[SiH3].CC(=S)OCN
Product: C[C@](S)(CC1=C[C@H]1[SiH3])OCN
Reaction energy: +10.2 ± 0.8 kcal/mol
Barrier: 43.5 ± 0.8 kcal/mol

Reactant: C=C1CC1[SiH3].CC(=S)OCN
Product: C[C@H](OCN)SCC1=C[C@H]1[SiH3]
Reaction energy: +13.6 ± 0.8 kcal/mol
Barrier: 50.7 ± 0.8 kcal/mol